Calculated reactions (gas phase, electronic energies; from a machine-learned potential, ±0.5 kcal/mol)

CC(O)(O)CCCl
- CC(=O)CCCl.O: activation energy 43.8 kcal/mol
- C=CC(C)(O)O.Cl: activation energy 60.4 kcal/mol
- C=C(O)CCCl.O: activation energy 70.8 kcal/mol
- C/C(O)=C/CCl.O: activation energy 71.5 kcal/mol
- CC(=O)O.CCCl: activation energy 81.1 kcal/mol
- C.O=C(O)CCCl: activation energy 82.4 kcal/mol